Lowest calculated barriers found (gas phase, no zero-point energy; reactants and products apart; closed-shell steps only)

From CC(C)C(C)(N)/C(O)=C/N

| product | barrier (kcal/mol) | reaction energy (kcal/mol) |
|---|---|---|
| C/C(=C(\O)C=N)C(C)C.N | 75 ± 1 | +9 ± 1 |
| CC(=N)C(C)C.N/C=C\O | 91 ± 1 | +21 ± 1 |
| CC(=N)/C(O)=C/N.CCC | 94 ± 1 | +15 ± 1 |

From NC(N)(C=O)C1=COCN1O

| product | barrier (kcal/mol) | reaction energy (kcal/mol) |
|---|---|---|
| NC(N)(C=O)C1=NCOC1O | 33 ± 1 | -44 ± 1 |
| N.N=C(C=O)C1=COCN1O | 56 ± 1 | +10 ± 1 |
| NC([NH3+])([C-]=O)C1=COCN1O | 61 ± 1 | +59 ± 1 |
| N[C@]1(C2=COCN2O)N[C@H]1O | 67 ± 1 | +18 ± 1 |
| CO/C=C(\N=O)C(N)(N)C=O | 106 ± 1 | +17 ± 1 |

From CO[C@H]1C[C@H]1P

| product | barrier (kcal/mol) | reaction energy (kcal/mol) |
|---|---|---|
| COC(C)C=P | 65 ± 1 | -10 ± 1 |
| C1=CC1.COP | 73 ± 1 | +37 ± 1 |
| C=[O+][CH-]C(C)P | 78 ± 1 | +40 ± 1 |

From CS(=O)[SiH2]Cl

| product | barrier (kcal/mol) | reaction energy (kcal/mol) |
|---|---|---|
| C[S+](O)[SiH-]Cl | 31 ± 1 | +17 ± 1 |
| [CH2-][S+](O)[SiH2]Cl | 48 ± 1 | +23 ± 1 |

From CC(C)C(C)(O)/C(Cl)=C/N

| product | barrier (kcal/mol) | reaction energy (kcal/mol) |
|---|---|---|
| CC(=O)C(C)C.N/C=C\Cl | 66 ± 1 | +11 ± 1 |
| C.CC(C)C(=O)/C(Cl)=C/N | 86 ± 1 | +2 ± 1 |
| CC(=O)/C(Cl)=C/N.CCC | 87 ± 1 | +5 ± 1 |

From C=CNCC#N.Fc1ncon1

| product | barrier (kcal/mol) | reaction energy (kcal/mol) |
|---|---|---|
| N#CC/N=C/CC1NC(F)=NO1 | 25 ± 1 | -4 ± 1 |
| N#CC/N=C/CC1(F)N=CON1 | 27 ± 1 | -11 ± 1 |
| C=CNCC1=NC2N=C(F)N1O2 | 39 ± 1 | +28 ± 1 |

From CC1=CC=CC1=S

| product | barrier (kcal/mol) | reaction energy (kcal/mol) |
|---|---|---|
| CC1=C2SC2C=C1 | 39 ± 1 | +37 ± 1 |
| C=C1C=CC=C1S | 51 ± 2 | +2 ± 1 |
| C=C1C=CCC1=S | 79 ± 1 | -1 ± 1 |

From OC1=N[C@H]2C[C@@H]12

| product | barrier (kcal/mol) | reaction energy (kcal/mol) |
|---|---|---|
| OC1=CCC=N1 | 30 ± 2 | -38 ± 1 |
| O=C1N[C@H]2C[C@@H]12 | 48 ± 1 | -20 ± 1 |
| C=C1C=NC1O | 72 ± 2 | -6 ± 1 |